Lowest calculated barriers found (electronic energies, gas phase; products apart; closed-shell steps only; from a machine-learned potential)

reactant: CCS/N=C1\CCC1(C)S
product: C=C.C[C@@]1(S)CC[C@H]1N=S
barrier: 255 ± 3 kJ/mol
reaction energy: 203 ± 9 kJ/mol

reactant: CCS/N=C1\CCC1(C)S
product: CCS/N=C(\CC)C(C)=S
barrier: 289 ± 3 kJ/mol
reaction energy: -42 ± 3 kJ/mol

reactant: CCS/N=C1\CCC1(C)S
product: CCS/N=C1\SC1(C)CC
barrier: 312 ± 3 kJ/mol
reaction energy: -7 ± 3 kJ/mol

reactant: CCS/N=C1\CCC1(C)S
product: CC.CC1(S)CC=C1N=S
barrier: 341 ± 3 kJ/mol
reaction energy: 178 ± 9 kJ/mol